Substituent effects on [R]CC(=O)Cl with hydrogen bromide, calculated (gas phase, no zero-point energy; reactants and products apart; lowest routes found; ±0.6 kcal/mol)

R = 4-(trifluoromethyl)phenyl: Br.O=C(Cl)Cc1ccc(C(F)(F)F)cc1 → Cl.O=C(Br)Cc1ccc(C(F)(F)F)cc1

R,barrier / kcal/mol,reaction energy / kcal/mol
difluoromethyl,25,-1
dimethylphosphino,20,-1
4-pyridyl,26,-1
trimethylsilyl,19,-2
cyclobutyl,20,-1
hydroxy,21,-1
mercapto,21,-1
phenoxy,26,-2
isopropyl,20,-1
bromo,24,-1
dihydroxyboryl,23,+3
carboxymethyl,23,-1
nitro,28,-1
acetamido,22,-1
tert-butyl,20,-1
H,23,-1
oxiranyl,23,-1
allyl,22,-1
fluoro,30,-1
trifluoromethyl,27,-1
benzyl,21,-1
4-(trifluoromethyl)phenyl,22,-1